Loss of water: 23 computed examples (gas phase, electronic energies; closed-shell steps only)

(barrier; kcal/mol)
CC(=O)OC(=O)OCC(N)O → CC(=O)OC(=O)OCC=N.O: 58.5 ± 0.8
CC(O)(Cl)B(N)O → C=C(Cl)B(N)O.O: 73.5 ± 0.5
OC/C=C1\C=CC=[S+]1 → C=C=C1C=CC=[S+]1.O: 62.6 ± 0.6
CPN(O)C=O → C/P=N\C=O.O: 63.0 ± 0.5
COC(=C=CO)N(O)[SiH2]C → CO/C(C#CO)=N\[SiH2]C.O: 44.4 ± 2.1
C=C(O)C(N)[SiH2]C → C#CC(N)[SiH2]C.O: 82.8 ± 0.5
CCC(O)=C=C(CC)C(O)O → CCC(O)=C=C(C=O)CC.O: 47.3 ± 0.5
C/N=C(\C)CNO → C/N=C(\C)C=N.O: 59.5 ± 0.5
C[C@H](O)[C@@H](Cl)CO → C/C=C(/Cl)CO.O: 74.1 ± 0.5
C[C@H](O)[C@@H](Cl)CO → C=CC(Cl)CO.O: 72.7 ± 0.5
CCC(=O)C(C)C(=N)O → CCC(=O)C(C)C#N.O: 64.2 ± 0.6
CC(O)/C(=C\N)N(C)C → C/C=C(/C=N)N(C)C.O: 41.0 ± 0.6
C/C(CF)=N\CO → C=NC(=C)CF.O: 55.1 ± 0.5
O[C@H]1CCO[C@@H](F)N1O → O.OC1CCOC(F)=N1: 73.7 ± 0.6
CC(C(F)=S)C(O)(O)CCN → CC(C(=O)CCN)C(F)=S.O: 40.6 ± 0.8
CCN(O)C(C)=C=N → CC/N=C(\C)C#N.O: 43.1 ± 2.1
N[C@H](O)[C@H](O)SO → N/C=C(\O)SO.O: 59.9 ± 0.5
CCN(O)C(C)=C=N → C/C=N\C(C)=C=N.O: 52.2 ± 0.6
C=C(O)CCC(C)Cl → C=C=CCC(C)Cl.O: 86.8 ± 0.6
C=C(CNCO)NC → C=NCC(=C)NC.O: 46.9 ± 0.6
CC(O)/C(=C\N)N(C)C → C/C=C(\C=N)N(C)C.O: 43.1 ± 0.7
CO[C@](F)(N=O)[C@@]1(O)CN1 → COC(F)(N=O)C1=NC1.O: 67.3 ± 0.7
CCC(=O)C(C)C(=N)O → CCC(=O)C(C)=C=N.O: 78.0 ± 0.6